Calculated start, saddle point and product (gas phase, no zero-point energy; ±6 kJ/mol)

CCOC1(N)NC=C1N1CO1 → CCOC(=N)/C(C=N)=N\CO

Start (Å)
C -2.486 -1.775 -0.236
C -1.945 -0.372 -0.120
O -0.518 -0.478 -0.047
C 0.166 0.709 -0.242
N -0.319 1.748 0.621
N 0.199 1.222 -1.667
C 1.595 0.886 -1.683
C 1.673 0.474 -0.412
N 2.757 0.182 0.421
C 2.372 -0.332 1.700
O 2.702 -1.325 0.786
H -2.129 -2.253 -1.146
H -3.575 -1.754 -0.254
H -2.165 -2.375 0.613
H -2.324 0.134 0.767
H -2.227 0.233 -0.986
H -0.017 1.600 1.575
H 0.025 2.640 0.297
H -0.363 0.647 -2.289
H 2.278 1.041 -2.504
H 3.081 -0.158 2.502
H 1.321 -0.298 1.977

Saddle point (Å), 42 kJ/mol above the start
C -2.092 -2.263 -0.659
C -1.823 -0.800 -0.409
O -0.404 -0.660 -0.300
C 0.068 0.618 -0.199
N -0.633 1.392 0.764
N 0.173 1.300 -1.556
C 1.505 1.065 -1.634
C 1.625 0.631 -0.290
N 2.635 0.561 0.495
C 2.343 0.365 1.938
O 1.497 -0.679 1.924
H -1.621 -2.588 -1.583
H -3.164 -2.438 -0.730
H -1.693 -2.858 0.160
H -2.302 -0.458 0.507
H -2.195 -0.183 -1.232
H -0.486 0.932 1.659
H -0.245 2.325 0.816
H -0.501 1.373 -2.302
H 2.169 1.285 -2.454
H 3.305 0.163 2.421
H 1.936 1.315 2.336

Product (Å), -310 kJ/mol from the start
C -1.957 -2.569 -0.472
C -1.846 -1.146 0.009
O -0.515 -0.701 -0.306
C -0.241 0.560 0.002
N -1.076 1.336 0.571
N 0.334 1.351 -2.618
C 1.336 1.314 -1.832
C 1.153 0.946 -0.410
N 2.174 1.052 0.341
C 2.169 0.741 1.754
O 1.103 0.001 2.282
H -1.794 -2.624 -1.546
H -2.953 -2.951 -0.251
H -1.224 -3.200 0.025
H -1.993 -1.061 1.085
H -2.555 -0.482 -0.482
H 0.311 0.545 2.304
H -0.675 2.263 0.672
H 0.626 1.629 -3.552
H 2.364 1.549 -2.107
H 3.061 0.146 1.935
H 2.297 1.699 2.268

Bond lengths, start to saddle to product (Å; atoms in order): C4–N6 1.52, 1.52, 2.80; N5–H17 1.01, 1.02, 2.36; N9–O11 1.55, 2.21, 2.45; O11–H17 4.07, 2.57, 0.96